Isomers by computed energy, eV (gas phase, electronic energies; best shapes found; ±0.02 eV)

isomer,energy
NC1=C(S)CC1=O,0.00
NC1=C(O)CC1=S,0.25
C=C(S)C(N)=C=O,0.46
[NH3+]C1=C([O-])CC1=S,0.76
[NH2+]=C1C(=O)CC1[S-],1.40
N=C1[C@]2(O)C[C@]12S,1.68
NC1=C(S)C=C1O,2.17